Isomers, calculated energies in eV (electronic energies, gas phase; best shapes found; ±0.03 eV)

CC(=N)C1=C(N)CC(S)(S)C1 < C/C(N)=C1/CC(S)(S)CC1=N < C/C(N)=C1/CC(S)(S)C=C1N < C=C(N)C1=C(N)CC(S)(S)C1
0.00, 0.21, 0.32, 0.33

---

CCNC(=O)OCN < CCNC(=O)ONC < CCOC(=N)ONC < CC/N=C(/O)ONC
0.00, 1.73, 2.66, 2.76

---

CO[C@@H]1C[C@H](N)SC[C@@H]1C < CO[C@H](C)[C@@H](C)CSC=N < CO[C@H](CC=N)[C@@H](C)CS < C=C(C)[C@@H](C[C@H](N)S)OC < CCCSC(N)/C=C/OC < C=CC(CC(N)[SH+][CH2-])OC
0.00, 0.60, 0.89, 0.90, 0.99, 3.44

---

CC[C@@H]1C[C@@H](O)[C]N(C)C1 < C[C@@H]1CC[C@H](O)[C]N(C)C1 < CCC(C)C[N+](C)=C=C[O-] < C[C@@H]1[C@@H]([C]O)N(C)C[C@@H]1C < CCC(C)CN(C)C#CO
0.00, 0.01, 0.37, 0.52, 0.79